Computed activation energies (electronic energies, gas phase; relative to separate molecules; closed-shell steps only)

C/[N:4]=C(\CCF)[S:3][CH2:2][CH3:1]>>C[NH:4]C(CCF)=[S:3].[CH2:1]=[CH2:2]
broken C1-H5, C2-S3; formed N4-H5
barrier 194 ± 3 kJ/mol

CCS/C(=N/C)[CH2:1][CH2:2][F:3]>>CCS/C(=N/C)[CH:1]=[CH2:2].[FH:3]
broken C1-H4, C2-F3; formed F3-H4
barrier 266 ± 3 kJ/mol

C/N=C(\CCF)[S:3][CH2:2][CH3:1]>>C/N=C(\CCF)[SH:3].[CH2:1]=[CH2:2]
broken C1-H4, C2-S3; formed S3-H4
barrier 324 ± 3 kJ/mol

CCS/C(=N/[CH3:3])[CH2:1][CH2:2]F>>CCSC(N=[CH2:3])=[CH2:1].F[CH3:2]
broken C1-C2, C3-H4; formed C2-H4
barrier 365 ± 3 kJ/mol

C/N=[C:3](\CCF)[S:2][CH2:1]C>>C/N=[CH:3]\CCF.C[CH:1]=[S:2]
broken C1-H4, S2-C3; formed C3-H4
barrier 445 ± 3 kJ/mol

C1CC[P:3]([CH2:2][CH3:1])C1>>C1CC[PH:3]C1.[CH2:1]=[CH2:2]
broken C1-H4, C2-P3; formed P3-H4
barrier 321 ± 2 kJ/mol

C[CH2:1][P:2]1CCC[CH2:3]1>>C/[CH:1]=[P:2]/CCC[CH3:3]
broken C1-H4, P2-C3; formed C3-H4
barrier 341 ± 9 kJ/mol

C[C@H:1]1C=C=[CH:2][C@@H:3](C)[O:4]1>>C/[CH:1]=C/C#[CH:2].C[CH:3]=[O:4]
broken C1-O4, C2-C3
barrier 120 ± 1 kJ/mol

O/C([CH2:3][O:2]C=[CH2:1])=[C:4](\F)Cl>>OC(=[CH2:3])[C:4](F)(Cl)[CH2:1]C=[O:2]
broken O2-C3; formed C1-C4
barrier 138 ± 3 kJ/mol

F/[C:4](Cl)=C(/CO[CH:2]=[CH2:1])[OH:3]>>F[C@@:4]1(Cl)C(=[O:3])CO[C@H:2]1[CH3:1]
broken O3-H5; formed C1-H5, C2-C4
barrier 180 ± 3 kJ/mol

C=[CH:1][O:2][CH2:3]/C(O)=[C:4](/F)Cl>>C=[C:1]=[O:2].OC(=[CH2:3])[CH:4](F)Cl
broken C1-H5, O2-C3; formed C4-H5
barrier 228 ± 3 kJ/mol

O/C(C[O:3][CH:2]=[CH2:1])=C(\F)Cl>>O/C(C[OH:3])=C(\F)Cl.[CH:1]#[CH:2]
broken C1-H4, C2-O3; formed O3-H4
barrier 340 ± 3 kJ/mol

C=CO[CH2:1]/[C:2](=C(/F)Cl)[OH:3]>>C=CO[CH:1]=[C:2]=C(F)Cl.[OH2:3]
broken C1-H4, C2-O3; formed O3-H4
barrier 378 ± 3 kJ/mol

CC/C(CNNC)=[N:1]/C[SiH3:2]>>CC/C(CNNC)=[NH+:1]/C[SiH2-:2]
broken Si2-H3; formed N1-H3
barrier 236 ± 3 kJ/mol

CNNC/C([CH2:1]C)=[N:2]\C[SiH3]>>CNNC/C(=[CH:1]/C)[NH:2]C[SiH3]
broken C1-H3; formed N2-H3
barrier 289 ± 3 kJ/mol

CC/C(CNNC)=[N:1]/[CH2:2][SiH3:3]>>CC/C(CNNC)=[N:1]/[SiH2:3][CH3:2]
broken N1-C2, Si3-H4; formed N1-Si3, C2-H4
barrier 331 ± 3 kJ/mol

CN(N)[C:1](C)=[O:2].SCS[C:4]#C[NH2:3]>>CN(N)[C:1](C)([OH:2])[C:4](=C=[NH:3])SCS
broken N3-H5; formed C1-C4, O2-H5
barrier 86 ± 4 kJ/mol

CC(O)=[C:4]=C=[CH:3][O:2][CH3:1]>>C/C(O)=[CH:4]\C#[CH:3].[CH2:1]=[O:2]
broken C1-H5, O2-C3; formed C4-H5
barrier 205 ± 2 kJ/mol

COC=C=[C:1]=C(C)[OH:2]>>COC=C=[CH:1]C(C)=[O:2]
broken O2-H3; formed C1-H3
barrier 209 ± 2 kJ/mol

COC=C=C=[C:1]([CH3:2])[OH:3]>>COC=C=C=[C:1]=[CH2:2].[OH2:3]
broken C1-O3, C2-H4; formed O3-H4
barrier 364 ± 1 kJ/mol

COC=C=C=[C:1]([CH3:2])[OH:3]>>COC=C=C=[C:1]=[O:3].[CH4:2]
broken C1-C2, O3-H4; formed C2-H4
barrier 404 ± 1 kJ/mol

CO[C@@H:1]([Cl:2])[C@@H:3](Cl)N=O>>CO/[CH:1]=[C:3](\Cl)N=O.[ClH:2]
broken C1-Cl2, C3-H4; formed Cl2-H4
barrier 179 ± 2 kJ/mol

CO[C@@H](Cl)[C@@H:1](Cl)N=[O:2]>>COC(Cl)/[C:1](Cl)=N\[OH:2]
broken C1-H3; formed O2-H3
barrier 266 ± 2 kJ/mol

CO[C@@H:1](Cl)[C@H:2](N=O)[Cl:3]>>CO/[C:1](Cl)=[CH:2]/N=O.[ClH:3]
broken C1-H4, C2-Cl3; formed Cl3-H4
barrier 308 ± 9 kJ/mol

O=N[C@H](Cl)[C@@H:3]([O:2][CH3:1])[Cl:4]>>O=NC(Cl)[CH:3]=[O:2].[CH3:1][Cl:4]
broken C1-O2, C3-Cl4; formed C1-Cl4
barrier 324 ± 2 kJ/mol